Calculated reactions, lowest barriers found (gas phase, no zero-point energy; closed-shell steps only)

product, barrier, reaction energy (kJ/mol)

C=C(C)C(=C)NOC(=O)C=N
C=C(C)C(=N)COC(=O)C=N	201 ± 9	-152 ± 3
C=C(C)/C(C)=N\OC(=O)C=N	243 ± 3	-30 ± 3